Ring closure (ring of 4), calculated (gas phase, electronic energies; machine-learned potential)

(barrier; kcal/mol)
CN=C=C(C)/C=C/Cl | C/N=C1\C(C)=CC1Cl | 32.8 ± 0.6
C=N/C(C)=C1/CSC(O)C1 | CC1=NC[C@]12CS[C@H](O)C2 | 36.8 ± 0.7
C=C(C)C(=C)C(C)=O | CC(=O)C1=C(C)CC1 | 39.6 ± 0.3
C=NC(Cl)=C1CCC1 | ClC1=NCC12CCC2 | 41.1 ± 0.6
C=C(CC)/C(O)=C(/C)CCC | CCCC1(C)CC(CC)=C1O | 44.4 ± 0.4
C/C=C/C(=C\N)OC | COC1=C[C@H](C)[C@@H]1N | 47.0 ± 0.6